Isomers, calculated energies in kJ/mol (electronic energies, gas phase; best shapes found; ±3 kJ/mol)

O=C1CCC=C1Cl  0
O=C1CC=CC1Cl  24
OC1=CCC=C1Cl  46
OC1=C(Cl)C=CC1  46
OC1C=CC=C1Cl  82

N#C/C=C\C(O)c1ccc(F)cc1  0
N#CC[C@H]1O[C@@H]1c1ccc(F)cc1  41
N#CCC(=O)/C=C1/C=CC(F)=CC1  53

CC(CC(=O)O)C(=O)F  0
C[C@H]1CC(=O)O[C@@]1(O)F  11
C/C(CC(=O)O)=C(\O)F  95
CC1=C[C@H](O)O[C@@]1(O)F  109

C#C[C@H](C)[C@@](C)(Cl)C#N  0
CC#C/C=N\C=C(/C)Cl  47
CC=C=CN=C=C(C)Cl  125